Lowest calculated barriers found (gas phase, electronic energies; products apart)

reaction, reaction energy, barrier (kJ/mol)
CN(C)NC(CF)C(=O)O>>CNC.N=C(CF)C(=O)O,+4 ± 3,187 ± 3
CN(C)NC(CF)C(=O)O>>C=C(NN(C)C)C(=O)O.F,+32 ± 3,268 ± 3
CN(C)NC(CF)C(=O)O>>CN(C)C(=O)O.N=CCF,-45 ± 3,283 ± 3
CN(C)NC(CF)C(=O)O>>C=NC.NC(CF)C(=O)O,-5 ± 3,328 ± 3
CN(C)NC(CF)C(=O)O>>CN(C)NCCF.O=C=O,-10 ± 3,334 ± 3
CN(C)NC(CF)C(=O)O>>CN(C)NCC(F)C(=O)O,+24 ± 3,395 ± 9
CN(C)NC(CF)C(=O)O>>CF.CN(C)/N=C/C(=O)O,+68 ± 3,476 ± 3